Computed reactions and their energies (electronic energies, gas phase; reactants and products apart; closed-shell steps only; machine-learned potential)

product, reaction energy (kJ/mol)

Start: C/N=C/CCN.CN1PC1O
C/N=C/CCNPC(O)NC	-118 ± 3

Start: CC1=CC(NN)N=N1
Cc1ccn[nH]1.N=N	-35 ± 2
CC1=NN=C(NN)C1	-69 ± 2  ([1,5] hydrogen shift)
Cc1cc(NN)[nH]n1	-114 ± 2  ([1,5] hydrogen shift)

Start: CC/C(=C(\C)O)C(C)N
C.CC/C(=C\N)C(C)=O	5 ± 3  (loss of methane)
C.CC/C(C=N)=C(\C)O	22 ± 3  (loss of methane)
C=C=C(CC)C(C)N.O	131 ± 3  (loss of water)
CC[C@]1([C@@H](C)O)C[C@H]1N	59 ± 3
C.CCC(=C=O)C(C)N	73 ± 3  (loss of methane)

Start: CO[C@](C)(N)[C@@H](O)PC
CO.CPC(O)C(C)=N	52 ± 3  (loss of methanol)
COC(C)(N)/C=P/C.O	57 ± 3  (loss of water)
C=C(OC)C(O)PC.N	80 ± 3  (loss of ammonia)
CN.CPC(O)C(C)=O	21 ± 3  (loss of methylamine)

Start: C=C1NCCC1S
CC1=NCCC1S	-35 ± 2  ([1,3] hydrogen shift)
C=CC(S)C(C)=N	38 ± 2
CC1=[NH+][CH-]CC1S	122 ± 2  ([1,4] hydrogen shift)
C=C(C=S)NCC	37 ± 2
C=C1[NH2+]C[CH-]C1S	318 ± 2  (hydrogen shift)
C[C@]12NC[C@H]1[C@@H]2S	139 ± 2
C=NC(=C)C(C)S	67 ± 2

Start: CB1SC1N=O
CB1ON=CS1	-290 ± 2  ([1,3] shift of a group)
C#[N+][O-].CB=S	9 ± 2  (retro-[2+1] cycloaddition)
CB1ON2SC12	-21 ± 2

Start: FCC[C@]12C[C@H]1N2
C=CC(=N)CCF	-183 ± 2
C=C(C=N)CCF	-183 ± 2
FCCC1=NCC1	-140 ± 2
FCCC1C[C]N1	21 ± 2
C=C[C@@]12C[C@@H]1N2.F	42 ± 2  (loss of hydrogen fluoride)

Start: COCC(=S)SC
C=C(S)SC.C=O	79 ± 2  (loss of formaldehyde)
CO/C=C(/S)SC	36 ± 2  ([1,3] hydrogen shift)
C=S.COCC=S	164 ± 2

Start: C/C(Br)=C(\C)C(C)C
Br.C=C=C(C)C(C)C	133 ± 3  (loss of hydrogen bromide)

Start: C/C(S)=C(/C)Cl.CCc1c[nH]nn1
CC[C@H]1N=NN[C@@H]1[C@](C)(Cl)C(C)=S	3 ± 4  (addition)

Start: CC#CC1=NC1.CNC(=O)CCl
C/C=C(\C1=NC1)N(C)C(=O)CCl	-116 ± 4  (addition)

Start: COC([SiH3])N(C)C
COC([SiH2-])[NH+](C)C	169 ± 2  ([1,3] hydrogen shift)
CN(C)C1OC[SiH2]1.[H][H]	124 ± 2  (loss of hydrogen)